Easiest reactions found, calculated (gas phase, no zero-point energy; closed-shell steps only)

CC#CC1=C(N)NNC1
1. CC=C=C1CNNC1=N; ΔE = 5 ± 3 kJ/mol, activation energy 180 ± 3 kJ/mol
2. CC#CC1(C(=N)N)CN1; ΔE = -24 ± 3 kJ/mol, activation energy 218 ± 9 kJ/mol
3. CC#CC1=C(N)[N-][NH2+]C1; ΔE = 95 ± 3 kJ/mol, activation energy 231 ± 3 kJ/mol
4. CC#CC1C[N-][NH+]=C1N; ΔE = 99 ± 3 kJ/mol, activation energy 237 ± 3 kJ/mol